[4+2] cycloaddition, calculated reaction energy and barrier (gas phase, no zero-point energy; relative to separate molecules; machine-learned potential, ±0.03 eV)

(reaction energy, barrier; eV)
Fc1cncs1.N#C/N=C(/Cl)Br | F[C@@]12C=N[C@@H](N=C1/N=C(/Cl)Br)S2 | +0.23 | 1.52
CC(=O)OCC#N.c1c[nH]cn1 | CC(=O)OCC1=N[C@@H]2N=C[C@H]1N2 | +0.84 | 1.58
N#CCc1ccco1.c1c[nH]cn1 | N#CC[C@@]12C=C[C@@H](O1)N1C=CN[C@H]12 | +0.95 | 1.91
N#CCCF.c1c[nH]cn1 | FCCC1=N[C@@H]2C=N[C@H]1N2 | +0.96 | 1.71
C=CC(=C)OC.CC#N | COC1=CCN=C(C)C1 | -0.94 | 1.40
C=CC=C.CCC#N | CCC1=NCC=CC1 | -0.89 | 1.32
CC#N.c1ccncc1 | CC1=N[C@@H]2C=C[C@H]1C=N2 | +0.79 | 1.84
N#CCC1CCC1.c1ccoc1 | C1=C[C@@H]2O[C@H]1N=C2CC1CCC1 | +0.71 | 1.79
FC1(C=S)C=C1.N=C1CC1=S | FC1(C2SNC3=C(C3)S2)C=C1 | -0.82 | 0.44
N#CCC=O.Nc1ccccc1 | N[C@]12C=C[C@H](C=C1)C(CC=O)=N2 | +0.94 | 1.76
C=CC=C.CSCC#N | CSCC1=NCC=CC1 | -1.09 | 1.19
N#CCc1ccco1.c1ccncc1 | N#CC[C@@]12C=C[C@@H](O1)[C@@H]1C=CC=N[C@@H]12 | +0.66 | 1.61
C=C/C=C/OC.COCC#N | COCC1=NC(OC)C=CC1 | -1.03 | 1.04